[1,3] shift of a group, calculated barrier and reaction energy (gas phase, electronic energies; closed-shell steps only; machine-learned potential)

(barrier, reaction energy; kcal/mol)
- CNN1CC1=S → C=C1SN1NC: 20 ± 1, -2 ± 1
- [SiH3]C12C=C(CC1)CC2 → [SiH3]C1=CC2(CC1)CC2: 24 ± 2, -62 ± 2
- C=C1O[C@]1(C)C[C@H](C)O → C[C@H](O)C[C@]1(C)CC1=O: 31 ± 2, -2 ± 1
- CC(=S)C1(O)[C@H](C)[C@H]1C → CC1=C(O)[C@H](C)[C@@H](C)S1: 34 ± 2, -25 ± 1
- C/C(=C/CF)C(C)(C)Cl → CC(C)=C(C)C(Cl)CF: 45 ± 1, -4 ± 1
- COC(=N)C(=O)C#N → CNC(=O)C(=O)C#N: 60 ± 1, -18 ± 1